Calculated start, saddle point and product (gas phase, electronic energies; ±2 kJ/mol)

NCC=C=C(N)Cl → Cl.N=C=C=CCN (loss of hydrogen chloride)

Start (Å)
N -0.382 -2.184 1.672
C -0.267 -1.685 0.304
C 0.709 -0.542 0.283
C 0.405 0.660 -0.134
C 0.098 1.864 -0.537
N 0.305 2.370 -1.830
Cl -0.634 2.978 0.605
H -0.953 -3.018 1.697
H -0.839 -1.494 2.252
H -1.211 -1.355 -0.140
H 0.125 -2.496 -0.313
H 1.700 -0.751 0.673
H -0.188 3.237 -1.977
H 1.284 2.491 -2.039

Saddle point (Å), 133 kJ/mol above the start
N -0.311 -1.739 1.961
C -0.286 -1.364 0.553
C 1.035 -0.725 0.251
C 1.110 0.370 -0.500
C 0.504 1.336 -1.069
N 0.408 2.370 -1.816
Cl -1.890 1.756 -0.327
H -1.020 -2.441 2.122
H -0.568 -0.935 2.519
H -1.085 -0.688 0.235
H -0.345 -2.274 -0.052
H 1.917 -1.180 0.689
H -0.543 2.742 -1.885
H 1.224 2.847 -2.164

Product (Å), 47 kJ/mol from the start
N 0.051 -1.905 2.109
C -0.181 -1.619 0.695
C 0.982 -0.835 0.162
C 0.857 0.314 -0.477
C 0.754 1.424 -1.081
N 0.487 2.500 -1.651
Cl -2.671 2.893 -1.638
H -0.627 -2.573 2.448
H -0.062 -1.063 2.657
H -1.109 -1.082 0.480
H -0.218 -2.572 0.165
H 1.963 -1.259 0.348
H -1.373 2.846 -1.703
H 1.297 3.006 -1.995

Changing bonds at start, saddle and product (Å; atoms numbered as listed): C5-Cl7 1.76, 2.54, 3.77; N6-H13 1.01, 1.02, 1.89; Cl7-H13 2.63, 2.28, 1.30